Calculated start, saddle point and product (electronic energies, gas phase; ±2 kJ/mol)

CC(=O)C1CS1.C[O-] → C=C([O-])C1CS1.CO (hydrogen transfer between molecules)

17
reactant, positions in Å
C 1.190 0.317 -1.061
S 2.345 -1.091 -0.964
C 1.657 0.019 0.315
C 0.726 -0.576 1.336
C -0.377 -1.460 0.869
O 0.908 -0.276 2.506
H 1.632 1.193 -1.519
H 0.136 0.090 -1.314
H 2.393 0.673 0.763
H -1.014 -0.923 0.122
H -0.950 -1.795 1.730
H 0.040 -2.313 0.334
C -1.883 1.272 -0.639
O -1.717 0.073 -1.259
H -1.576 1.275 0.439
H -2.933 1.638 -0.630
H -1.296 2.109 -1.092

17
transition state, 10 kJ/mol above the reactant
C 1.285 0.327 -1.142
S 2.411 -1.100 -1.054
C 1.720 -0.004 0.237
C 0.720 -0.530 1.251
C -0.326 -1.413 0.781
O 0.828 -0.063 2.387
H 1.724 1.204 -1.597
H 0.251 0.099 -1.395
H 2.464 0.636 0.694
H -1.089 -0.754 -0.016
H -0.892 -1.835 1.607
H 0.051 -2.176 0.101
C -1.978 1.182 -0.379
O -1.798 -0.064 -0.938
H -1.646 1.225 0.678
H -3.033 1.507 -0.379
H -1.414 1.982 -0.902

17
product, -38 kJ/mol relative to the reactant
C 1.371 0.424 -1.247
S 2.429 -1.054 -1.243
C 1.744 -0.020 0.115
C 0.670 -0.482 1.093
C -0.010 -1.656 0.856
O 0.476 0.380 2.004
H 1.834 1.315 -1.649
H 0.350 0.237 -1.553
H 2.508 0.567 0.607
H -1.441 -0.671 -0.303
H -0.768 -1.971 1.561
H 0.335 -2.350 0.102
C -2.037 1.146 -0.051
O -2.119 -0.101 -0.718
H -1.653 1.034 0.963
H -3.035 1.589 -0.022
H -1.372 1.838 -0.581

Changing bonds at start, saddle and product (Å; atoms numbered as listed): C5-H10 1.12, 1.29, 2.09; H10-O14 1.84, 1.35, 0.98